Calculated reactions, lowest barriers found (gas phase, electronic energies; reactants and products apart; closed-shell steps only; from a machine-learned potential)

COn1c(C)c(C)c(N)c1C

| product | barrier (eV) | reaction energy (eV) |
|---|---|---|
| CC1=C(N)[C@@H](C)N2OC[C@]12C | 2.70 ± 0.04 | 0.41 ± 0.03 |
| CON1C(C)=C(C)C(=N)C1C | 3.31 ± 0.03 | 0.03 ± 0.03 |

C#CC(/N=C/CO)=C(/C)O

| product | barrier (eV) | reaction energy (eV) |
|---|---|---|
| C=C=C(/N=C/CO)C(C)=O | 1.80 ± 0.03 | -0.12 ± 0.03 |
| C#C[C@@]1(/N=C/CO)C[C@H]1O | 3.47 ± 0.09 | 1.01 ± 0.03 |

CO/C(Cl)=C(\C)Cl

| product | barrier (eV) | reaction energy (eV) |
|---|---|---|
| CC(C)(Cl)C(=O)Cl | 3.13 ± 0.02 | -1.33 ± 0.02 |
| C=C=C(Cl)OC.Cl | 3.52 ± 0.02 | 1.46 ± 0.02 |

CCC/N=C(/N)C(C)Cl

| product | barrier (eV) | reaction energy (eV) |
|---|---|---|
| CCCNC(=N)C(C)Cl | 2.00 ± 0.03 | -0.09 ± 0.03 |
| C/C=C(N)/N=C/CC.Cl | 2.37 ± 0.03 | 0.85 ± 0.03 |
| C/C=C(N)/N=C\CC.Cl | 2.54 ± 0.03 | 0.98 ± 0.03 |
| C=C.C=N[C@@H](N)[C@H](C)Cl | 2.83 ± 0.03 | 1.60 ± 0.03 |
| C=N/C(N)=C(/C)Cl.CC | 3.59 ± 0.03 | 1.37 ± 0.03 |

O=CO/C(=C/O)OCO

| product | barrier (eV) | reaction energy (eV) |
|---|---|---|
| C=O.O=COC(=O)CO | 1.66 ± 0.02 | 0.07 ± 0.02 |
| O=CC(O)C(=O)OCO | 2.10 ± 0.02 | -0.73 ± 0.02 |
| CO.O=COC(=O)C=O | 2.24 ± 0.09 | 0.29 ± 0.02 |
| C=O.O=CO/C(O)=C/O | 2.27 ± 0.02 | 0.71 ± 0.02 |

C1SCN2SC12

| product | barrier (eV) | reaction energy (eV) |
|---|---|---|
| S=S1CC=NC1 | 2.00 ± 0.09 | -0.30 ± 0.02 |
| SC1=NCSC1 | 2.01 ± 0.09 | -0.94 ± 0.02 |
| SC1CSC=N1 | 2.17 ± 0.09 | -0.89 ± 0.02 |
| C1=NCSCS1 | 2.54 ± 0.09 | -0.69 ± 0.02 |
| C1=NSCCS1 | 5.56 ± 0.03 | -0.64 ± 0.02 |

CC1=C(C)NCC=C1

| product | barrier (eV) | reaction energy (eV) |
|---|---|---|
| CC1=CCCN=C1C | 1.98 ± 0.02 | -0.21 ± 0.02 |
| CC1=CC=CNC1C | 2.21 ± 0.03 | -0.10 ± 0.02 |
| CC1=C[C@@H]2CN2[C@@H]1C | 3.03 ± 0.02 | 0.78 ± 0.02 |
| CC1=CCC=[NH+][C-]1C | 3.23 ± 0.09 | 0.98 ± 0.02 |
| C[C@@]12C=CCN[C@@H]1C2 | 3.32 ± 0.09 | 0.71 ± 0.02 |

C#C/N=C(\C)F.C[C@@]1(Br)P[C@@H]1N

| product | barrier (eV) | reaction energy (eV) |
|---|---|---|
| C=C=N[C@](C)(F)N[C@H]1P[C@@]1(C)Br | 1.08 ± 0.04 | -1.32 ± 0.04 |
| C=C=N[C@@](C)(F)N[C@H]1P[C@@]1(C)Br | 1.12 ± 0.04 | -1.24 ± 0.04 |
| C#CN[C@](C)(F)N[C@H]1P[C@@]1(C)Br | 1.38 ± 0.04 | -0.70 ± 0.04 |
| C=C(C[C@@]1(Br)P[C@@H]1N)/N=C(\C)F | 3.31 ± 0.09 | -1.74 ± 0.04 |